Computed reactions, easiest found (gas phase, no zero-point energy; products apart; closed-shell steps only)

CCCC(CC=O)c1ccc(N)cc1
1. CCCC(CC=O)C1=CCC(=N)C=C1; Ea = 84.9 ± 1.0 kcal/mol; energy change 27.3 ± 1.0 kcal/mol  ([1,3] hydrogen shift)

---

O=CCC(CC=O)c1cccs1
1. C=CO.O=C/C=C\c1cccs1; Ea = 58.1 ± 0.8 kcal/mol; energy change 28.2 ± 0.8 kcal/mol
2. C=COC1C=CS/C1=C/CC=O; Ea = 59.1 ± 0.8 kcal/mol; energy change 36.1 ± 0.8 kcal/mol  ([3,3] sigmatropic shift)
3. O=CC[C@H](/C=C\[O-])[C@H]1C=CC=[S+]1; Ea = 71.9 ± 2.2 kcal/mol; energy change 61.2 ± 2.2 kcal/mol  ([1,3] hydrogen shift)
4. O=CC[C@H]1[C@H](C=O)[C@]12C=CCS2; Ea = 82.2 ± 0.8 kcal/mol; energy change 24.3 ± 0.8 kcal/mol
5. O=CCC(CC=O)=C1C=CCS1; Ea = 100.4 ± 0.9 kcal/mol; energy change 13.4 ± 0.8 kcal/mol  ([1,5] hydrogen shift)
6. C=C=CC(=S)C(CC=O)CC=O; Ea = 106.1 ± 0.9 kcal/mol; energy change 46.6 ± 0.8 kcal/mol

---

CC#CC(CCl)CC=O
1. C=COC(C)=C=CCCl; Ea = 51.5 ± 0.6 kcal/mol; energy change 18.6 ± 0.6 kcal/mol  ([3,3] sigmatropic shift)
2. C=C(C#CC)CC=O.Cl; Ea = 62.5 ± 0.6 kcal/mol; energy change 16.0 ± 0.6 kcal/mol  (loss of hydrogen chloride)
3. CC1=C(Cl)[C@H]2CO[C@@H]1C2; Ea = 64.4 ± 0.6 kcal/mol; energy change -18.0 ± 0.6 kcal/mol
4. CC1=C=C(CCl)CCO1; Ea = 70.7 ± 0.6 kcal/mol; energy change 19.7 ± 0.6 kcal/mol
5. CC#CC(/C=C/O)CCl; Ea = 71.2 ± 0.6 kcal/mol; energy change 8.6 ± 0.6 kcal/mol  ([1,3] hydrogen shift)
6. CC#CC(/C=C\O)CCl; Ea = 81.4 ± 0.6 kcal/mol; energy change 7.1 ± 0.6 kcal/mol

---

O=CCC(CO)c1ccc(F)cc1
1. OC[C@H]1C[C@@H]2O[C@@H]3C=C1[C@H]2C=C3F; Ea = 63.8 ± 0.9 kcal/mol; energy change 51.3 ± 1.0 kcal/mol
2. CC(COC=O)c1ccc(F)cc1; Ea = 80.1 ± 0.9 kcal/mol; energy change -13.1 ± 0.9 kcal/mol
3. O=CC[C@H]1CO[C@@H]2C=C(F)C=C[C@@H]12; Ea = 87.4 ± 0.9 kcal/mol; energy change 30.7 ± 0.9 kcal/mol

---

CC#CC(CC=O)CB(O)O
1. C=COC(C)=C=CCB(O)O; Ea = 53.6 ± 0.8 kcal/mol; energy change 22.1 ± 0.8 kcal/mol  ([3,3] sigmatropic shift)
2. C=CO.CC#C/C=C/B(O)O; Ea = 57.0 ± 0.8 kcal/mol; energy change 29.1 ± 0.8 kcal/mol
3. C=C=O.CC=C=CCB(O)O; Ea = 73.5 ± 0.8 kcal/mol; energy change 26.1 ± 0.8 kcal/mol  (loss of ketene)
4. CC1=CC(CC=O)CB(O)O1; Ea = 81.3 ± 0.8 kcal/mol; energy change -22.8 ± 0.8 kcal/mol
5. CC1=C=CCC(CB(O)O)O1; Ea = 86.7 ± 0.8 kcal/mol; energy change 22.2 ± 0.8 kcal/mol
6. CC1=C=C(CB(O)O)CC1O; Ea = 90.1 ± 0.8 kcal/mol; energy change 35.0 ± 0.8 kcal/mol

---

O=CCC(CO)C1CCC1
1. C=C.C=CC(CO)CC=O; Ea = 68.3 ± 2.0 kcal/mol; energy change 22.5 ± 0.4 kcal/mol  (retro-[2+2] cycloaddition)
2. C=C(CO)C1CCC1.C=O; Ea = 71.4 ± 0.4 kcal/mol; energy change 30.5 ± 0.4 kcal/mol  (loss of formaldehyde)
3. CC(COC=O)C1CCC1; Ea = 82.8 ± 0.4 kcal/mol; energy change -13.8 ± 0.4 kcal/mol
4. CCC[C@H]1OC=C[C@H]1CO; Ea = 83.9 ± 0.4 kcal/mol; energy change -6.7 ± 0.4 kcal/mol
5. C=O.O=CCCC1CCC1; Ea = 95.6 ± 0.4 kcal/mol; energy change 19.5 ± 0.4 kcal/mol  (loss of formaldehyde)

---

O=CCC(Cc1ccncc1)C(=O)O
1. O=C=O.O=CCCCc1ccncc1; Ea = 80.8 ± 1.0 kcal/mol; energy change -5.7 ± 1.0 kcal/mol  (loss of carbon dioxide)

---

CC(CC=O)CC(=O)O
1. C[C@H]1C=C(O)O[C@H](O)C1; Ea = 43.5 ± 0.4 kcal/mol; energy change 16.1 ± 0.4 kcal/mol
2. CC1C=COC(O)(O)C1; Ea = 45.6 ± 0.4 kcal/mol; energy change 11.2 ± 0.4 kcal/mol
3. C/C=C\C(=O)O.C=CO; Ea = 56.9 ± 0.4 kcal/mol; energy change 32.0 ± 0.4 kcal/mol
4. CC(/C=C/O)CC(=O)O; Ea = 69.6 ± 0.4 kcal/mol; energy change 8.4 ± 0.4 kcal/mol  ([1,3] hydrogen shift)
5. CC(/C=C\O)CC(=O)O; Ea = 74.4 ± 0.4 kcal/mol; energy change 9.9 ± 0.4 kcal/mol  ([1,3] hydrogen shift)
6. CC(C)CC=O.O=C=O; Ea = 75.6 ± 0.4 kcal/mol; energy change -4.7 ± 0.4 kcal/mol  (loss of carbon dioxide)
7. CC(C=C=O)CC=O.O; Ea = 78.9 ± 0.4 kcal/mol; energy change 38.7 ± 0.4 kcal/mol  (loss of water)
8. CC(C)CC(=O)OC=O; Ea = 85.3 ± 0.4 kcal/mol; energy change 1.2 ± 0.4 kcal/mol